Calculated relative energies of isomers, kcal/mol (electronic energies, gas phase; best shapes found; ±0.5 kcal/mol)

O=C1CCC=NN1S < OC1=CCC=NN1S < OC1=CCCN=[N+]1[S-] < O=C1CCC=[NH+]N1[S-]
0.0, 20.6, 22.3, 26.2

CC1(C)CNC1=O < CC(C)(C=N)C=O < CC1(C)C=NC1O
0.0, 12.9, 28.1

Cc1ccnc(C)c1 < CC#C/C(C)=C\C=N < CC1=C=C(C)NC=C1 < C=C1C2=C(C)NCC12
0.0, 56.4, 57.1, 91.2

C=CC(S)N=C=O < N=C1O[C@@H]2C[C@@H]2S1 < CC(C=S)OC#N < C=C(CS)OC#N < N#CO[C@@H]1C[C@@H]1S < C=C[CH-][SH+]N=C=O
0.0, 13.2, 22.7, 23.1, 33.6, 42.4